Easiest reactions found, calculated (electronic energies, gas phase; products apart)

reaction, barrier, reaction energy (kJ/mol)
C=C=CC#CN(C)[SiH2]C >> C=CC=C=C1N(C)[SiH]1C  210 ± 3  -8 ± 3
C=C=CC#CN(C)[SiH2]C >> C#CC=C=CN(C)[SiH2]C  259 ± 3  -4 ± 3
C=C=CC#CN(C)[SiH2]C >> C=CC=C=[C-][N+](=C)[SiH2]C  265 ± 3  80 ± 9
C=CC(CC)(SOC)C(=C)C >> C=C.C=C(C)/C(=C/C)SOC  220 ± 3  75 ± 3
C=CC(CC)(SOC)C(=C)C >> CC[C@]1(SOC)[C@H]2CC[C@]21C  311 ± 9  31 ± 3
C=CC(CC)(SOC)C(=C)C >> CC[C@]1(SOC)C(C)=C[C@H]1C  338 ± 9  -2 ± 3